Easiest reactions found, calculated (gas phase, electronic energies; products apart; ±2 kJ/mol)

N=CN1C(=O)CC1F
- C#N.OC1=NC(F)C1: barrier 187 kJ/mol, energy change 124 kJ/mol  (loss of hydrogen cyanide)
- N/C=N\C(F)C=C=O: barrier 229 kJ/mol, energy change 59 kJ/mol
- C=CF.N=CN=C=O: barrier 247 kJ/mol, energy change 92 kJ/mol  (retro-[2+2] cycloaddition)
- N=C/N=C/CC(=O)F: barrier 266 kJ/mol, energy change 5 kJ/mol
- F.N=CN1C=CC1=O: barrier 278 kJ/mol, energy change 155 kJ/mol  (loss of hydrogen fluoride)
- C=C=O.N=C/N=C\F: barrier 304 kJ/mol, energy change 158 kJ/mol  (retro-[2+2] cycloaddition)
- N=C=NC(F)CC=O: barrier 331 kJ/mol, energy change 54 kJ/mol
- N=CNC(F)C=C=O: barrier 362 kJ/mol, energy change 57 kJ/mol
- N/C=N/C(F)C=C=O: barrier 375 kJ/mol, energy change 46 kJ/mol